Isomers, calculated energies in kJ/mol (gas phase, electronic energies; best shapes found)

| isomer | energy |
|---|---|
| CC(Cl)=C=C/N=C(\F)N1CN1 | 0 |
| CC(F)(/N=C\C#CCl)N1CN1 | 49 ± 3 |
| FC1(N2CN2)CN1C=C=CCl | 120 ± 3 |
| CC1(F)[N-]C=C=C(Cl)[N+]12CN2 | 138 ± 3 |

| isomer | energy |
|---|---|
| O=CC1=CCCC1 | 0 |
| C=C/C(C=O)=C\C | 64 ± 1 |
| C=CC(=C=O)CC | 74 ± 1 |
| C=CC1(C=O)CC1 | 104 ± 1 |
| C=C=C(C=O)CC | 112 ± 1 |